Computed reactant, transition state and product (electronic energies, gas phase; machine-learned potential, ±0.02 eV)

COC(C)CP → C=CC.COP (loss of propene)

17
reactant, positions in Å
C -1.7 0.0 -1.4
O -1.0 -0.0 -0.2
C 0.4 0.2 -0.2
C 0.7 1.6 -0.5
C 0.9 -0.3 1.1
P 0.4 -2.1 1.4
H -1.2 -0.7 -2.1
H -2.7 -0.3 -1.3
H -1.7 1.0 -1.9
H 0.8 -0.5 -1.0
H 0.2 2.3 0.3
H 1.8 1.8 -0.4
H 0.4 2.0 -1.4
H 2.0 -0.3 1.1
H 0.6 0.3 1.9
H -0.9 -1.9 2.0
H 1.1 -2.3 2.6

17
transition state, 2.68 eV above the reactant
C -1.6 -0.5 -1.1
O -0.7 -0.3 -0.0
C 0.9 0.4 -0.3
C 0.5 1.9 -0.1
C 1.6 -0.3 0.7
P -0.1 -1.7 1.0
H -1.2 -1.4 -1.7
H -2.6 -0.7 -0.8
H -1.6 0.4 -1.7
H 1.1 0.1 -1.3
H 0.2 2.1 0.9
H 1.4 2.5 -0.4
H -0.3 2.2 -0.8
H 2.4 -0.9 0.4
H 1.7 0.3 1.7
H -1.6 -1.9 1.0
H -0.2 -1.4 2.3

17
product, 0.54 eV relative to the reactant
C -1.7 -0.7 -1.6
O -1.6 -0.5 -0.2
C 1.5 0.7 -0.1
C 0.8 1.9 0.3
C 2.3 -0.0 0.7
P -1.2 -1.7 0.8
H -0.8 -1.3 -1.9
H -2.6 -1.3 -1.8
H -1.7 0.2 -2.1
H 1.3 0.4 -1.1
H 1.0 2.2 1.4
H 1.0 2.8 -0.3
H -0.3 1.8 0.3
H 2.7 -0.9 0.3
H 2.5 0.3 1.7
H -2.4 -2.0 1.4
H -0.7 -0.9 1.9

Bond lengths, start to saddle to product (Å; atoms in order): O2–C3 1.42, 1.71, 3.29; C5–P6 1.86, 2.24, 3.84; O2–P6 2.95, 1.85, 1.65


NC(=S)NN1CC1F → N/C(S)=N\N1CC1F ([1,3] hydrogen shift)

14
reactant, positions in Å
N -1.2 1.9 -0.5
C -1.4 1.0 0.6
S -2.7 1.1 1.6
N -0.4 0.1 0.8
N 0.4 -0.2 -0.3
C 0.7 -1.6 -0.5
C 1.7 -0.7 0.1
F 2.8 -0.2 -0.6
H -1.9 2.6 -0.6
H -0.5 1.7 -1.1
H -0.7 -0.7 1.4
H 0.8 -1.8 -1.6
H 0.2 -2.3 0.1
H 1.9 -0.8 1.1

14
transition state, 1.38 eV above the reactant
N -1.2 1.9 -0.5
C -1.3 1.0 0.4
S -2.4 1.0 1.8
N -0.6 -0.1 0.6
N 0.4 -0.3 -0.4
C 0.8 -1.7 -0.5
C 1.7 -0.7 0.1
F 2.8 -0.2 -0.5
H -1.9 2.7 -0.6
H -0.5 1.8 -1.2
H -1.3 -0.3 1.7
H 1.1 -2.0 -1.6
H 0.3 -2.4 0.1
H 1.8 -0.7 1.2

14
product, 0.29 eV relative to the reactant
N -1.1 1.8 -0.3
C -1.2 0.8 0.6
S -2.4 1.1 1.8
N -0.4 -0.2 0.6
N 0.5 -0.2 -0.5
C 1.0 -1.6 -0.7
C 1.8 -0.6 -0.1
F 2.8 0.0 -0.7
H -1.9 2.4 -0.5
H -0.5 1.6 -1.1
H -2.3 -0.2 2.3
H 1.1 -1.8 -1.8
H 0.5 -2.4 -0.1
H 2.0 -0.7 1.0

Bond lengths, start to saddle to product (Å; atoms in order): N4–H11 1.01, 1.35, 2.47; S3–H11 2.68, 1.67, 1.34